Easiest reactions found, calculated (gas phase, no zero-point energy; relative to separate molecules; products apart, ions in contact)

reaction, reaction energy, barrier (eV)
CC(C)=C(Br)C(C)N -> C=C(C)/C(Br)=C/C.N | 0.65 ± 0.02 | 2.31 ± 0.03
CC(C)=C(Br)C(C)N -> CC(C)=C1[NH2+]C1C.[Br-] | 2.02 ± 0.03 | 2.47 ± 0.03
CC(C)=C(Br)C(C)N -> Br.CC(C)=C=C(C)N | 1.22 ± 0.03 | 2.78 ± 0.02
CC(C)=C(Br)C(C)N -> C.C=C(C)/C(Br)=C\N | 0.75 ± 0.02 | 3.53 ± 0.09
C=C1C(O)=C(O)C1(O)F -> C=C1C(=O)C(O)=C1O.F | -0.01 ± 0.03 | 1.51 ± 0.03
C=C1C(O)=C(O)C1(O)F -> C=C=C(O)/C(O)=C(\O)F | 0.64 ± 0.03 | 2.07 ± 0.03
C=C1C(O)=C(O)C1(O)F -> C=C(C(=O)F)/C(O)=C/O | -1.12 ± 0.03 | 2.78 ± 0.03
C=C1C(O)=C(O)C1(O)F -> C=C1C(=O)C(O)=C1F.O | 0.36 ± 0.03 | 3.44 ± 0.03
C=C1C(O)=C(O)C1(O)F -> C=C(C(O)=C=O)C(O)F | -0.03 ± 0.03 | 3.52 ± 0.03
C=C1C(O)=C(O)C1(O)F -> C=CC(O)(F)C(O)=C=O | 0.11 ± 0.03 | 3.59 ± 0.03
C/C=C(\Cl)CO.C[BH-](Cl)C(N)=[NH2+] -> CCC(Cl)(CO)NC(=[NH2+])[BH-](C)Cl | -0.92 ± 0.04 | 2.27 ± 0.04
C/C=C(\Cl)CO.C[BH-](Cl)C(N)=[NH2+] -> C[BH-](Cl)/C(N)=[NH+]/C(C)C(Cl)CO | -1.01 ± 0.04 | 2.83 ± 0.04
C/C=C(\Cl)CO.C[BH-](Cl)C(N)=[NH2+] -> CC(C(Cl)CO)[B-](C)(Cl)C(N)=[NH2+] | -1.39 ± 0.04 | 3.22 ± 0.04
COC#C/C(=C/S)C(N)=O -> COC#C/C(C=S)=C(\N)O | 0.08 ± 0.03 | 0.20 ± 0.03
COC#C/C(=C/S)C(N)=O -> COC#C/C(=C/S)C(=N)O | 0.69 ± 0.03 | 2.04 ± 0.03
COC#C/C(=C/S)C(N)=O -> CC(=C=O)/C(=C/S)C(N)=O | -1.57 ± 0.03 | 2.08 ± 0.09